Easiest reactions found, calculated (gas phase, no zero-point energy; ±3 kJ/mol)

{
 "reactant": "C=CC(CC)S/C=C/[SiH3]",
 "reactions_kj_mol": [
  {
   "product": "CC/C=C\\CC([SiH3])C=S",
   "barrier": 133,
   "reaction_energy": 4,
   "type": "[3,3] sigmatropic shift"
  },
  {
   "product": "CCC1=CCC([SiH3])CS1",
   "barrier": 256,
   "reaction_energy": -88
  },
  {
   "product": "CC[C@@H]1C=C[C@H](C[SiH3])S1",
   "barrier": 382,
   "reaction_energy": -81
  }
 ]
}